Easiest reactions found, calculated (gas phase, no zero-point energy; products apart)

reactant: C=C(CN)OC(=O)F
product: C=C1CNC(O)(F)O1
barrier: 157 ± 2 kJ/mol
reaction energy: -9 ± 2 kJ/mol

reactant: C=C(CN)OC(=O)F
product: NCC(=O)CC(=O)F
barrier: 226 ± 2 kJ/mol
reaction energy: -51 ± 2 kJ/mol

reactant: C=C(CN)OC(=O)F
product: C#CCN.O=C(O)F
barrier: 229 ± 2 kJ/mol
reaction energy: 115 ± 2 kJ/mol

reactant: C=C(CN)OC(=O)F
product: C=C=CN.O=C(O)F
barrier: 237 ± 2 kJ/mol
reaction energy: 104 ± 2 kJ/mol

reactant: C=C(CN)OC(=O)F
product: C=C([O-])C=[NH2+].O=CF
barrier: 249 ± 2 kJ/mol
reaction energy: 144 ± 2 kJ/mol

reactant: C=C(CN)OC(=O)F
product: C=C(F)CN.O=C=O
barrier: 266 ± 2 kJ/mol
reaction energy: -46 ± 2 kJ/mol

reactant: C=C(CN)OC(=O)F
product: CC1(OC(=O)F)CN1
barrier: 330 ± 2 kJ/mol
reaction energy: 23 ± 2 kJ/mol

reactant: C=C(CN)OC(=O)F
product: NCC1(CF)OC1=O
barrier: 359 ± 2 kJ/mol
reaction energy: 96 ± 2 kJ/mol


reactant: C[BH2-][OH+]CN
product: CBOCN.[H][H]
barrier: 108 ± 1 kJ/mol
reaction energy: -73 ± 1 kJ/mol

reactant: C[BH2-][OH+]CN
product: C[BH2-]OC[NH3+]
barrier: 120 ± 2 kJ/mol
reaction energy: 26 ± 2 kJ/mol

reactant: C[BH2-][OH+]CN
product: BOCN.C
barrier: 133 ± 2 kJ/mol
reaction energy: -86 ± 1 kJ/mol

reactant: C[BH2-][OH+]CN
product: CBO.CN
barrier: 150 ± 2 kJ/mol
reaction energy: -141 ± 1 kJ/mol


reactant: O=C1[C@@H](C(F)(F)F)CC[C@H]1[SiH3]
product: FC(F)(F)C1CCC=C1O[SiH3]
barrier: 142 ± 3 kJ/mol
reaction energy: -49 ± 3 kJ/mol

reactant: O=C1[C@@H](C(F)(F)F)CC[C@H]1[SiH3]
product: O=CC(CCC=[SiH2])C(F)(F)F
barrier: 285 ± 3 kJ/mol
reaction energy: 183 ± 3 kJ/mol

reactant: O=C1[C@@H](C(F)(F)F)CC[C@H]1[SiH3]
product: OC1=C([SiH3])CCC1C(F)(F)F
barrier: 286 ± 3 kJ/mol
reaction energy: 28 ± 3 kJ/mol

reactant: O=C1[C@@H](C(F)(F)F)CC[C@H]1[SiH3]
product: F.O=C1C(=C(F)F)CCC1[SiH3]
barrier: 296 ± 3 kJ/mol
reaction energy: 118 ± 3 kJ/mol

reactant: O=C1[C@@H](C(F)(F)F)CC[C@H]1[SiH3]
product: OC1=C(C(F)(F)F)CCC1[SiH3]
barrier: 308 ± 3 kJ/mol
reaction energy: 36 ± 3 kJ/mol

reactant: O=C1[C@@H](C(F)(F)F)CC[C@H]1[SiH3]
product: O=C=C([SiH3])CCCC(F)(F)F
barrier: 366 ± 3 kJ/mol
reaction energy: 53 ± 3 kJ/mol

reactant: O=C1[C@@H](C(F)(F)F)CC[C@H]1[SiH3]
product: O=C=C(CCC[SiH3])C(F)(F)F
barrier: 366 ± 3 kJ/mol
reaction energy: 102 ± 3 kJ/mol